Computed reactions, easiest found (gas phase, electronic energies; relative to separate molecules; products apart, ions in contact; closed-shell steps only; from a machine-learned potential)

reaction, reaction energy, barrier (kcal/mol)
CCC[C@H]1CN(C)[C@]1(C)Cl>>C/N=C(/C)Cl.C=CCCC,13.3 ± 0.7,67.1 ± 2.1
CCC(O)C(=C=C(C)N)OC>>CCC(O)C#CC(C)=N.CO,18.5 ± 0.8,47.0 ± 0.8
CCC(O)C(=C=C(C)N)OC>>CCC(O)/C(=C\C(C)=N)OC,-19.6 ± 0.8,48.0 ± 0.8
CCC(O)C(=C=C(C)N)OC>>C=C.COC(/C=C(/C)N)=C\O,10.7 ± 0.8,49.1 ± 0.8
CCC(O)C(=C=C(C)N)OC>>C=O.CC[C@H](O)C#C[C@H](C)N,20.9 ± 0.8,52.0 ± 0.8
CCC(O)C(=C=C(C)N)OC>>CCC(O)C(=O)/C(C)=C(\C)N,-38.4 ± 0.8,61.7 ± 0.8
CCC(O)C(=C=C(C)N)OC>>C.CCC(O)C(=C=C=N)OC,21.0 ± 0.8,103.5 ± 0.8
CC1(C)C[SH+]1>>CCC(C)=[SH+],-0.7 ± 0.3,44.6 ± 0.4
CC1(C)C[SH+]1>>CC1C[SH+]C1,5.1 ± 0.3,45.8 ± 0.3
CC1(C)C[SH+]1>>C.CC1=[S+]C1,31.4 ± 0.3,57.9 ± 0.3
OC1CCN=N1>>N=NCCC=O,10.9 ± 0.4,48.3 ± 0.4
OC1CCN=N1>>OC1=NN=CC1.[H][H],19.8 ± 0.4,58.4 ± 0.4
OC1CCN=N1>>C1=NN=CC1.O,7.1 ± 0.4,63.1 ± 0.4
OC1CCN=N1>>OC1CC=[NH+][N-]1,17.9 ± 0.4,63.9 ± 0.4
OC1CCN=N1>>OC1=[NH+][N-]CC1,26.1 ± 0.4,69.2 ± 0.4
OC1CCN=N1>>[O-]C1CC[NH+]=N1,36.5 ± 0.4,85.7 ± 0.4
OC1CCN=N1>>CC/N=N\C=O,17.3 ± 0.4,87.1 ± 0.4
CC(C[SiH3])=[N+](C)C>>C=C(C)[N+](C)(C)[SiH3],12.8 ± 0.5,42.7 ± 0.6
CC(C[SiH3])=[N+](C)C>>C=[N+](C)C(C)C[SiH3],14.0 ± 0.5,54.1 ± 0.5
CC(C[SiH3])=[N+](C)C>>C=C(C[SiH3])[NH+](C)C,18.9 ± 0.5,84.3 ± 0.6
CC1(S)PCCS1>>CC(=S)PCCS,15.7 ± 0.5,41.9 ± 0.5
CC1(S)PCCS1>>CC1=PCCS1.S,12.1 ± 0.5,48.7 ± 0.5
CC1(S)PCCS1>>C/C(S)=P/CCS,15.7 ± 0.5,56.6 ± 0.5
CC1(S)PCCS1>>C/C(S)=P\CCS,18.0 ± 0.5,57.8 ± 0.5
CC1(S)PCCS1>>C=CPC(C)(S)S,22.0 ± 0.5,74.4 ± 0.5
CC1=NOSC1.FC#CS>>CC1(C(F)=C=S)CSON1,-32.3 ± 0.7,14.3 ± 0.7
CC1=NOSC1.FC#CS>>CC1CSON1C(F)=C=S,-29.6 ± 0.7,17.9 ± 0.7
C/C=C/OC(C)=S>>CC(=S)C(C)C=O,-5.0 ± 0.5,55.9 ± 0.5
C/C=C/OC(C)=S>>C#CC.CC(=O)S,23.3 ± 0.5,56.7 ± 0.5
C/C=C/OC(C)=S>>C=C(S)O/C=C/C,15.8 ± 0.5,63.9 ± 0.5
C/C=C/OC(C)=S>>C=C=S.CCC=O,23.1 ± 0.5,65.4 ± 0.5
C/C=C/OC(C)=S>>CC=C=O.C[C]S,68.7 ± 0.5,88.8 ± 0.5